Computed barriers and reaction energies (gas phase, electronic energies; products apart; machine-learned potential, ±3 kJ/mol)

reactant: CO/[CH:2]=N/C(C)=N\[CH2:1]C
product: CO[CH2:2]/N=C(C)\N=[CH:1]\C
bonds: broken C1–H3; formed C2–H3
barrier: 148 kJ/mol
reaction energy: 41 kJ/mol

reactant: CC/[N:1]=C(C)\N=[CH:2]\OC
product: CC[N:1]1C(C)=N[CH:2]1OC
bonds: formed N1–C2
barrier: 192 kJ/mol
reaction energy: 68 kJ/mol

reactant: CC/[N:1]=C(\N=C\OC)[CH3:2]
product: CC[NH:1]C(/N=C/OC)=[CH2:2]
bonds: broken C2–H3; formed N1–H3
barrier: 271 kJ/mol
reaction energy: 20 kJ/mol

reactant: CO/C=N/C(C)=[N:3]\[CH2:2][CH3:1]
product: CO/C=N/C(C)=[NH:3].[CH2:1]=[CH2:2]
bonds: broken C1–H4, C2–N3; formed N3–H4
barrier: 291 kJ/mol
reaction energy: 83 kJ/mol

reactant: CO/[CH:3]=N/C(C)=[N:2]\C[CH3:1]
product: CO[CH2:3]/N=C(/C)[N:2]1C[CH2:1]1
bonds: broken C1–H4; formed C1–N2, C3–H4
barrier: 345 kJ/mol
reaction energy: 122 kJ/mol

reactant: CO/[CH:3]=[N:2]/C(C)=N\[CH2:1]C
product: CO[C@H:3]1[C@@H:1](C)N=C(C)[NH:2]1
bonds: broken C1–H4; formed C1–C3, N2–H4
barrier: 385 kJ/mol
reaction energy: -55 kJ/mol